Calculated reactions, lowest barriers found (electronic energies, gas phase; reactants and products apart; from a machine-learned potential, ±0.7 kcal/mol)

# O=C(Cl)CC1CC1.S
* Cl.O=C(S)CC1CC1, barrier 27 kcal/mol, ΔE = -2 kcal/mol
* OC(S)(Cl)CC1CC1, barrier 44 kcal/mol, ΔE = -2 kcal/mol

# C=CN(C)C.N#CCCC(=O)Cl
* CC(N=C=CCC(=O)Cl)N(C)C, barrier 31 kcal/mol, ΔE = 6 kcal/mol

# C=C/C=N/C(C)(S)C(C)C
* C=C/C=[NH+]/C(C)([S-])C(C)C, barrier 30 kcal/mol, ΔE = 20 kcal/mol
* C=C=CNC(C)(S)C(C)C, barrier 74 kcal/mol, ΔE = 23 kcal/mol
* C.C=C/C=N/C(=S)C(C)C, barrier 76 kcal/mol, ΔE = 11 kcal/mol